Computed reactant, transition state and product (electronic energies, gas phase; ±0.6 kcal/mol)

S=C1COC(CBr)S1 → O=CCBr.S=C1CS1

13
reactant, positions in Å
S 2.109 -2.668 -0.010
C 0.902 -1.588 -0.018
C 0.449 -0.791 1.192
O -0.830 -0.252 0.934
C -0.923 0.160 -0.395
C -0.262 1.492 -0.685
Br -1.122 2.915 0.312
S -0.063 -1.138 -1.384
H 1.189 -0.008 1.386
H 0.375 -1.432 2.065
H -1.976 0.181 -0.666
H -0.357 1.742 -1.737
H 0.787 1.492 -0.404

13
transition state, 47.3 kcal/mol above the reactant
S 2.276 -2.389 0.092
C 0.897 -1.534 -0.299
C 0.768 -1.075 1.084
O -0.944 -0.162 1.012
C -1.154 0.373 -0.096
C -0.334 1.531 -0.591
Br -1.063 3.135 0.251
S -0.036 -1.197 -1.606
H 1.368 -0.243 1.416
H 0.368 -1.743 1.827
H -2.143 0.270 -0.548
H -0.428 1.676 -1.660
H 0.705 1.463 -0.291

13
product, 26.7 kcal/mol relative to the reactant
S 1.984 -3.183 -0.181
C 0.949 -1.895 -0.640
C 0.992 -1.976 0.818
O -0.403 0.492 1.367
C -0.996 0.937 0.415
C -0.497 2.108 -0.380
Br -1.850 3.499 -0.277
S 0.333 -1.123 -1.904
H 1.562 -1.235 1.358
H 0.136 -2.389 1.332
H -1.959 0.518 0.086
H -0.396 1.852 -1.431
H 0.425 2.501 0.031

Bond lengths, start to saddle to product (Å; atoms in order): C3-O4 1.41, 1.94, 2.89; C5-S8 1.84, 2.45, 3.37; S1-C3 2.78, 2.23, 1.85